Calculated relative energies of isomers, kJ/mol (gas phase, no zero-point energy; best shapes found)

isomer,energy
CC1=NC1(N)C(=O)O,0
C/C(=N\O)C(N)=C=O,142 ± 2
CC1=C(N)C(=O)N1O,158 ± 2
CC1C(N)=C([O-])[N+]1=O,191 ± 2
C=C1C(N)=C(O)N1O,251 ± 2
CC1(N=O)C(N)=C1O,351 ± 2

isomer,energy
CCCP(=O)(OC)OC,0
CCC=P(O)(OC)OC,187 ± 3
CO[PH]1(OC)CCCO1,209 ± 3
C=P(OC)(OC)OCC,214 ± 3
COP1(O)(OC)CC1C,261 ± 3

isomer,energy
CB(C)Cc1ccc(C#N)cc1,0
CB1CC2=CCC(C#N)=CC2C1,81 ± 4
CB1CC2=CC(C1)C(C#N)=CC2,270 ± 4

isomer,energy
C[C@@]1(C#N)[C@@H](C#N)CN2C[C@@H]21,0
C=C(C#N)C(C)(C#N)/C=N/C,19 ± 3
C=C(C#N)[C@@](C)(C#N)[C@H]1CN1,57 ± 3
C=C(C#N)[C@@]1(C)[C]NN2C[C@@H]21,268 ± 3

isomer,energy
CC(=O)CC(C)(C)O,0
CCC(=O)C(C)(C)O,6 ± 1
C[C@@H]1O[C@](C)(O)[C@H]1C,63 ± 1
C=CC(O)C(C)(C)O,75 ± 1
C[C@@H]1OC(C)(C)[C@@H]1O,99 ± 1
C[C@@H]1O[C@H]1C(C)(C)O,103 ± 1
C[C@H](O)[C@H]1OC1(C)C,109 ± 1

isomer,energy
CB(C)CS(C)=O,0
C[B-](C)=C[S+](C)O,51 ± 2
C=[S+]C[B-](C)(C)O,52 ± 2